Calculated reaction path (gas phase, electronic energies; ±0.5 kcal/mol)

C=C1OC(F)O1 → C=C=O.O=CF (retro-[2+2] cycloaddition)

Reactant (Å):
C -0.914 -0.425 -1.431
C -0.235 -0.129 -0.346
O 0.888 0.645 -0.129
C 0.714 0.356 1.236
F 1.733 -0.342 1.743
O -0.413 -0.447 0.986
H -1.789 -1.048 -1.356
H -0.584 -0.044 -2.381
H 0.528 1.222 1.864

Transition state (Å), 40 kcal/mol above it:
C -1.024 -0.187 -1.356
C 0.049 -0.083 -0.589
O 1.215 0.365 -0.469
C 0.655 0.088 1.386
F 1.582 -0.299 2.197
O -0.130 -0.776 0.920
H -1.891 -0.726 -1.024
H -0.979 0.257 -2.337
H 0.450 1.151 1.458

Product (Å), at -11 kcal/mol:
C -1.071 -0.072 -1.718
C -0.000 0.549 -1.289
O 0.952 1.102 -0.913
C 0.736 -0.273 1.891
F 1.049 -0.584 3.151
O -0.185 -0.756 1.332
H -1.573 -0.743 -1.042
H -1.419 0.106 -2.719
H 1.438 0.461 1.495

Bond lengths, start to saddle to product (Å; atoms in order): C2–O6 1.38, 1.67, 2.93; O3–C4 1.41, 1.96, 3.13


BN[C@H](C)[C@H](O)CC → CC[C@H]1OBN[C@@H]1C.[H][H] (loss of hydrogen)

Reactant (Å):
B 2.005 1.336 1.302
N 1.670 0.278 0.469
C 0.797 0.264 -0.698
C 0.808 1.593 -1.433
C -0.633 -0.166 -0.335
O -1.254 0.746 0.555
C -0.685 -1.526 0.332
C -2.108 -2.018 0.549
H 1.639 2.441 1.058
H 2.681 1.098 2.253
H 1.986 -0.641 0.732
H 1.176 -0.499 -1.385
H 0.205 1.518 -2.337
H 0.417 2.402 -0.818
H 1.823 1.865 -1.713
H -1.199 -0.214 -1.275
H -1.308 1.606 0.133
H -0.169 -1.454 1.290
H -0.132 -2.236 -0.289
H -2.113 -3.008 1.004
H -2.650 -1.337 1.202
H -2.648 -2.080 -0.396

Transition state (Å), 35 kcal/mol above it:
B 0.878 1.133 1.374
N 1.750 0.502 0.408
C 0.988 0.113 -0.775
C 1.048 1.188 -1.852
C -0.450 -0.111 -0.262
O -0.605 0.745 0.892
C -0.708 -1.541 0.168
C -2.091 -1.743 0.768
H 0.640 2.448 1.043
H 1.085 1.114 2.543
H 2.419 -0.168 0.735
H 1.378 -0.822 -1.180
H 0.450 0.906 -2.719
H 0.670 2.138 -1.473
H 2.077 1.343 -2.170
H -1.192 0.201 -1.000
H -0.178 1.905 0.767
H 0.062 -1.825 0.889
H -0.581 -2.183 -0.709
H -2.242 -2.780 1.063
H -2.223 -1.113 1.644
H -2.867 -1.483 0.047

Product (Å), at -19 kcal/mol:
B 0.981 0.822 1.589
N 1.906 0.453 0.605
C 1.219 -0.055 -0.575
C 1.324 0.891 -1.758
C -0.231 -0.207 -0.055
O -0.295 0.499 1.198
C -0.644 -1.649 0.158
C -2.058 -1.771 0.702
H -1.563 3.361 -0.002
H 1.206 1.345 2.628
H 2.895 0.611 0.583
H 1.604 -1.038 -0.859
H 0.783 0.493 -2.618
H 0.903 1.862 -1.501
H 2.365 1.034 -2.051
H -0.931 0.283 -0.735
H -1.419 2.711 0.328
H 0.074 -2.109 0.842
H -0.554 -2.170 -0.798
H -2.332 -2.812 0.867
H -2.148 -1.241 1.647
H -2.778 -1.341 0.004

Bond lengths, start to saddle to product (Å; atoms in order): B1–H9 1.19, 1.38, 3.93; O6–H17 0.96, 1.24, 2.63; B1–O6 3.39, 1.61, 1.37; H9–H17 3.20, 1.02, 0.74